Substituent effects on [R]CC(=O)OC(C)=O with phosphaethene (addition), calculated (gas phase, no zero-point energy; relative to separate molecules; lowest routes found; machine-learned potential, ±0.04 eV)

R = trimethylsilyl: C=P.CC(=O)OC(=O)C[Si](C)(C)C → C=POC(C[Si](C)(C)C)OC(C)=O

| R | barrier (eV) | reaction energy (eV) |
|---|---|---|
| methyl | 2.09 | -0.96 |
| allyl | 1.97 | -0.98 |
| methoxymethyl | 1.98 | -0.94 |
| trimethylsilyl | 2.14 | -0.88 |
| 2-furyl | 2.08 | -0.99 |